Computed reactions and their energies (gas phase, electronic energies; products apart; closed-shell steps only; machine-learned potential, ±0.8 kcal/mol)

reaction, reaction energy (kcal/mol)
O=C1CC(C2CCC2)N1 >> C=CC1CCC1.N=C=O  12.1
O=C1CC(C2CCC2)N1 >> C=C=O.N=CC1CCC1  35.0
O=C1CC(C2CCC2)N1 >> OC1=NC(C2CCC2)C1  15.4
O=C1CC(C2CCC2)N1 >> C1CCC1.O=C1CC=N1  38.7
O=C1CC(c2ccc(Cl)cc2)N1 >> OC1=NC(c2ccc(Cl)cc2)C1  15.6
O=C1CC(c2ccc(Cl)cc2)N1 >> C=C1NC=C2C=CC(Cl)=CC2O1  36.2
O=C1CC(c2ccc(Cl)cc2)N1 >> CC(N=C=O)c1ccc(Cl)cc1  -7.3
CC(=O)O[C@H]1C(=O)N[C@H]1CN >> CC(=O)O/C=C\CN.N=C=O  10.2
CC(=O)O[C@H]1C(=O)N[C@H]1CN >> CC(=O)O[C@H]1C(O)=N[C@H]1CN  15.2
CC(=O)O[C@H]1C(=O)N[C@H]1CN >> CC(=O)C(=O)NC(C=O)CN  -2.4
CC(=O)O[C@H]1C(=O)N[C@H]1CN >> C[C@@]1(O)OC2=C(O1)[C@H](CN)N2  65.4
CC(=O)O[C@H]1C(=O)N[C@H]1CN >> CC(=O)OC(=C=O)C(N)CN  27.0
CC[C@H]1NC(=O)[C@H]1C1CCC1 >> CC/C=[NH+]\C([O-])=C\C1CCC1  40.6
CC[C@H]1NC(=O)[C@H]1C1CCC1 >> CC/C=[NH+]/C([O-])=C\C1CCC1  36.7
CC[C@H]1NC(=O)[C@H]1C1CCC1 >> CC[C@H]1N=C(O)[C@H]1C1CCC1  15.9
CC[C@H]1NC(=O)[C@H]1C1CCC1 >> CCC(N)C(=C=O)C1CCC1  17.7